Calculated reactions, lowest barriers found (gas phase, electronic energies; products apart, ions in contact; closed-shell steps only; from a machine-learned potential)

N#CC[C@@H]1C[C@H]2CCC[C@@H]1C2
* C1=C[C@H]2CCC[C@@H]1C2.C=C=N, reaction energy 246 ± 3 kJ/mol, barrier 295 ± 3 kJ/mol
* CCC[C@@H]1CC=C[C@H]1CC#N, reaction energy 72 ± 3 kJ/mol, barrier 383 ± 9 kJ/mol
* N#CCCCC1CC=CCC1, reaction energy 59 ± 3 kJ/mol, barrier 476 ± 3 kJ/mol

N#CCC[N+]#N
* C[CH+]C#N.N#N, reaction energy 45 ± 2 kJ/mol, barrier 71 ± 2 kJ/mol  (loss of nitrogen)
* [N-]=[N+]=CCC#[NH+], reaction energy 89 ± 2 kJ/mol, barrier 300 ± 2 kJ/mol  ([1,4] hydrogen shift)

OB(O)OCc1ccc(Cl)cc1
* C=C1C=CC(Cl)=CC1OB(O)O, reaction energy 131 ± 4 kJ/mol, barrier 311 ± 4 kJ/mol  (shift of a group)
* OB1OCC2(C=CC(Cl)=CC2)O1, reaction energy 102 ± 4 kJ/mol, barrier 317 ± 4 kJ/mol
* OB1OC[C@@H]2C=CC(Cl)=C[C@H]2O1, reaction energy 102 ± 4 kJ/mol, barrier 350 ± 4 kJ/mol

CCN1CC(C)(C)NCN1
* C=NC(C)(C)CN(N)CC, reaction energy 71 ± 3 kJ/mol, barrier 274 ± 3 kJ/mol
* C=NN(CC)CC(C)(C)N, reaction energy 35 ± 3 kJ/mol, barrier 275 ± 3 kJ/mol
* C=NC(C)(C)CN=N.CC, reaction energy 119 ± 3 kJ/mol, barrier 378 ± 9 kJ/mol  (loss of ethane)
* C.CCN1CC(C)=NCN1, reaction energy 50 ± 3 kJ/mol, barrier 379 ± 9 kJ/mol  (loss of methane)
* C.CCN1C=C(C)NCN1, reaction energy 66 ± 3 kJ/mol, barrier 388 ± 9 kJ/mol  (loss of methane)